Easiest reactions found, calculated (gas phase, no zero-point energy; relative to separate molecules; products apart, ions in contact)

Start: C/N=C(/Cl)C#N.NN1C=C1
  C=N[C@](Cl)(C#N)[C@@H]1CN1N   ΔE = -2.55 ± 0.03 eV, Ea = 0.77 ± 0.03 eV
  C=N[C@](Cl)(C#N)[C@H]1CN1N   ΔE = -2.56 ± 0.03 eV, Ea = 0.86 ± 0.03 eV
  C/N=C(/N)C#N.ClC1C=N1   ΔE = -2.75 ± 0.03 eV, Ea = 0.92 ± 0.03 eV
  C/N=C(Cl)\C(N)=N\C1C=N1   ΔE = -3.12 ± 0.03 eV, Ea = 1.29 ± 0.03 eV


Start: C/C(N)=C(/S)Br.O=C=C1SCS1
  CC(N)(C(=O)C1SCS1)C(=S)Br   ΔE = -1.49 ± 0.04 eV, Ea = 0.57 ± 0.04 eV
  C/C(N)=C(/[S-])Br.O=CC1=[S+]CS1   ΔE = -0.55 ± 0.10 eV, Ea = 0.64 ± 0.09 eV
  CC(=N)C(S)(Br)C(=O)C1SCS1   ΔE = -1.39 ± 0.04 eV, Ea = 1.49 ± 0.04 eV
  C=C(N)C(S)(Br)C1(C=O)SCS1   ΔE = -1.13 ± 0.04 eV, Ea = 1.66 ± 0.09 eV


Start: C/C=C(/Cl)C#N.N=C/C=C(\S)Cl
  C[C@H]1NC=C[C@](S)(Cl)[C@@]1(Cl)C#N   ΔE = -1.30 ± 0.04 eV, Ea = 1.10 ± 0.04 eV
  C[C@H]([C@H](Cl)C#N)[C@H](C=N)C(=S)Cl   ΔE = -0.91 ± 0.04 eV, Ea = 1.17 ± 0.04 eV
  C=C[C@](Cl)(C#N)[C@H](C=N)[C@@H](S)Cl   ΔE = -0.37 ± 0.04 eV, Ea = 1.86 ± 0.04 eV
  C=C[C@](Cl)(C#N)[C@@H](C=N)[C@H](S)Cl   ΔE = -0.34 ± 0.04 eV, Ea = 1.88 ± 0.04 eV


Start: C#CC1CC(O)=CB1C
  CB1C2=CC=C(O)CC12   ΔE = 0.97 ± 0.03 eV, Ea = 1.96 ± 0.03 eV
  OC1=CB2CCC2=CC1   ΔE = -0.06 ± 0.03 eV, Ea = 3.50 ± 0.03 eV
  CB1C2=CCC(=O)C1C2   ΔE = 0.86 ± 0.03 eV, Ea = 3.98 ± 0.03 eV


Start: CC[C@]1([C@H](C)O)C=N1
  [C-]#[N+][C@@H](CC)[C@H](C)O   ΔE = -0.94 ± 0.03 eV, Ea = 1.81 ± 0.02 eV
  CC=O.CCC1=NC1   ΔE = 0.51 ± 0.02 eV, Ea = 2.43 ± 0.02 eV
  CC[C@@]12N[C@@H]1O[C@H]2C   ΔE = 0.11 ± 0.02 eV, Ea = 2.51 ± 0.02 eV
  C=CO.CCC1=CN1   ΔE = 2.41 ± 0.02 eV, Ea = 3.20 ± 0.03 eV


Start: C=C=C(O)CS
  C=CC1(O)CS1   ΔE = -0.68 ± 0.02 eV, Ea = 1.29 ± 0.02 eV
  C=S.CC#CO   ΔE = 1.52 ± 0.02 eV, Ea = 2.06 ± 0.02 eV
  OC1=CCSC1   ΔE = -1.42 ± 0.02 eV, Ea = 2.64 ± 0.02 eV
  CC1=C(O)CS1   ΔE = -0.75 ± 0.02 eV, Ea = 2.81 ± 0.02 eV
  C#CC(=O)CS.[H][H]   ΔE = 1.20 ± 0.02 eV, Ea = 3.16 ± 0.02 eV